C=CCCCl with 10 partners: lowest computed barriers found (gas phase, no zero-point energy; relative to separate molecules; closed-shell steps only)

| partner | products | barrier (eV) | reaction energy (eV) |
|---|---|---|---|
| nitrone | CN1CCC(CCCl)O1 | 0.46 ± 0.03 | -1.42 ± 0.03 |
| diazomethane | ClCCC1CN=NC1 | 0.64 ± 0.03 | -1.61 ± 0.02 |
| isoprene | CC1=CCC(CCCl)CC1 | 1.06 ± 0.03 | -1.94 ± 0.03 |
| formic acid | CC(CCCl)OC=O | 1.42 ± 0.03 | -0.81 ± 0.02 |
| phenol | O=C1C=CC=CC1CCCCCl | 1.52 ± 0.04 | -0.26 ± 0.04 |
| methyl hydroperoxide | COOC(C)CCCl | 1.84 ± 0.03 | -0.99 ± 0.02 |
| hydrogen sulfide | CC(S)CCCl | 1.99 ± 0.02 | -1.01 ± 0.02 |
| methanol | COC(C)CCCl | 2.09 ± 0.02 | -0.89 ± 0.02 |
| water | CC(O)CCCl | 2.35 ± 0.02 | -0.71 ± 0.02 |
| silane | [SiH3]CCCCCl | 2.36 ± 0.09 | -1.33 ± 0.02 |